Computed reactions, easiest found (electronic energies, gas phase; products apart)

From CC=C=C/C(CN)=C(\C)N
* C=C(N)/C(=C\C=C\C)CN, barrier 126 ± 3 kJ/mol   ΔE = -48 ± 3 kJ/mol
* C.CC=C=CC(=C=N)CN, barrier 464 ± 9 kJ/mol   ΔE = 123 ± 3 kJ/mol

From O=C(F)OOP
* O=[PH2]OC(=O)F, barrier 21 ± 2 kJ/mol   ΔE = -380 ± 2 kJ/mol

From C=C([O-])C(C)(C)C
* CC1(C)CC1(C)[O-], barrier 208 ± 1 kJ/mol   ΔE = 108 ± 1 kJ/mol
* [CH2-]C(C)(C)C(C)=O, barrier 210 ± 1 kJ/mol   ΔE = 129 ± 1 kJ/mol
* [CH-]=C(O)C(C)(C)C, barrier 252 ± 1 kJ/mol   ΔE = 170 ± 1 kJ/mol
* C=C(OC)[C-](C)C, barrier 382 ± 1 kJ/mol   ΔE = 201 ± 8 kJ/mol
* CCC([O-])=C(C)C, barrier 420 ± 1 kJ/mol   ΔE = 19 ± 1 kJ/mol

From N=C1[C@@H](CN)[C@@]1(O)F
* N[C]C(CN)C(=O)F, barrier 182 ± 9 kJ/mol   ΔE = -62 ± 2 kJ/mol
* F.N=C1C(=O)C1CN, barrier 208 ± 2 kJ/mol   ΔE = 67 ± 2 kJ/mol

From C=C[C@@](N)(O)[C@H](C)N(C)CN
* C=CC(=O)C(C)N(C)CN.N, barrier 160 ± 3 kJ/mol   ΔE = 31 ± 3 kJ/mol
* C=CC(=N)C(C)N(C)CN.O, barrier 223 ± 3 kJ/mol   ΔE = 49 ± 3 kJ/mol
* C=[C-][C@@]([NH3+])(O)[C@H](C)N(C)CN, barrier 319 ± 3 kJ/mol   ΔE = 306 ± 3 kJ/mol
* C[C@H](N(C)CN)[C@@]1(O)N[C@@H]1C, barrier 331 ± 3 kJ/mol   ΔE = 39 ± 3 kJ/mol
* C[C@@H]1[C@H](N)N(C)[C@@H](C)[C@]1(N)O, barrier 346 ± 3 kJ/mol   ΔE = -99 ± 3 kJ/mol
* C[C@@H]1N(CN)C[C@H](C)[C@@]1(N)O, barrier 381 ± 3 kJ/mol   ΔE = -86 ± 3 kJ/mol

From COC1OCNC/C1=C/N
* CO.N=CC1=COCNC1, barrier 148 ± 3 kJ/mol   ΔE = 51 ± 3 kJ/mol
* CO[C@@H]1OCNC[C@@H]1C=N, barrier 293 ± 3 kJ/mol   ΔE = -10 ± 3 kJ/mol
* N/C=C1/CNCCOC1O, barrier 313 ± 3 kJ/mol   ΔE = -11 ± 3 kJ/mol
* COCNC/C(C=O)=C/N, barrier 339 ± 3 kJ/mol   ΔE = -12 ± 3 kJ/mol
* CO[C@@H]1OCN2C[C@]12CN, barrier 376 ± 3 kJ/mol   ΔE = 58 ± 3 kJ/mol
* NC[C@@]12CNCO[C@@H]1OC2, barrier 443 ± 3 kJ/mol   ΔE = 19 ± 3 kJ/mol